Loss of methanol: 12 computed examples (gas phase, electronic energies; products apart; closed-shell steps only; machine-learned potential)

barrier, reaction energy in kcal/mol
- COC(C)(C)C=N → CC(C)=C=N.CO: 76.3 ± 0.5, 23.8 ± 0.5
- C=CC(CC)CC(=S)OC → C=CC(C=C=S)CC.CO: 78.4 ± 0.7, 36.0 ± 0.7
- C=C(S)CC(O)CO → C=C(S)CC=O.CO: 87.8 ± 0.6, 19.5 ± 0.6
- COC(C)(O)C(C)(N)N → C=C(O)C(C)(N)N.CO: 59.8 ± 0.6, 26.7 ± 0.6
- COC(C)(CCl)CBr → C/C(=C/Br)CCl.CO: 69.5 ± 0.6, 18.3 ± 0.6
- C#CC(C)(CS)OC → C#CC(=C)CS.CO: 70.9 ± 0.6, 16.2 ± 0.6
- CCC#CC(C=N)OC → CC=C=C=CC=N.CO: 72.7 ± 0.6, 18.5 ± 0.6
- COC(C)(CCl)CBr → C/C(=C/Cl)CBr.CO: 69.0 ± 0.6, 16.6 ± 0.6
- CC(O)(CO)C(O)O → CC(=O)C(O)O.CO: 97.5 ± 0.3, 19.0 ± 0.3
- COC(C)(CCl)CBr → C/C(=C\Cl)CBr.CO: 71.0 ± 0.6, 16.4 ± 0.6
- COC(C)(P)C(C)(C)O → CC(=P)C(C)(C)O.CO: 53.4 ± 0.6, 13.6 ± 0.6
- COC(C)(O)C(C)(N)N → CC(=O)C(C)(N)N.CO: 48.0 ± 0.7, 15.7 ± 0.6